Calculated start, saddle point and product (electronic energies, gas phase; from a machine-learned potential, ±0.6 kcal/mol)

ONC1=C(O)CCNC1 → N=C1CNCCC1=O.O (loss of water)

Start (Å)
O 0.683 0.205 2.937
N 0.659 1.086 1.794
C 0.225 0.416 0.611
C 0.344 -0.888 0.335
O 0.865 -1.837 1.169
C -0.089 -1.458 -0.978
C -0.960 -0.476 -1.753
N -0.429 0.883 -1.751
C -0.336 1.394 -0.395
H 1.518 0.439 3.351
H -0.047 1.776 2.035
H 0.976 -1.417 2.031
H 0.795 -1.731 -1.561
H -0.635 -2.383 -0.785
H -1.085 -0.804 -2.783
H -1.953 -0.433 -1.300
H 0.499 0.870 -2.157
H 0.290 2.289 -0.406
H -1.336 1.712 -0.077

Saddle point (Å), 18 kcal/mol above the start
O 0.046 -0.040 3.051
N 1.024 0.911 1.651
C 0.493 0.525 0.491
C 0.497 -0.856 0.271
O 0.717 -1.637 1.279
C 0.082 -1.449 -1.031
C -0.928 -0.521 -1.721
N -0.501 0.868 -1.759
C -0.316 1.423 -0.428
H 0.744 0.101 3.700
H 0.718 1.856 1.887
H 0.543 -1.047 2.163
H 0.963 -1.561 -1.668
H -0.330 -2.442 -0.856
H -1.114 -0.862 -2.738
H -1.879 -0.560 -1.185
H 0.361 0.947 -2.283
H 0.167 2.394 -0.524
H -1.300 1.593 0.020

Product (Å), -36 kcal/mol from the start
O -0.507 -0.165 3.523
N 1.590 0.929 1.160
C 0.627 0.507 0.446
C 0.437 -0.987 0.299
O 0.446 -1.729 1.257
C 0.177 -1.451 -1.109
C -0.844 -0.530 -1.798
N -0.496 0.881 -1.728
C -0.364 1.333 -0.349
H 0.218 0.355 3.871
H 1.607 1.950 1.161
H -0.074 -0.778 2.917
H 1.123 -1.392 -1.656
H -0.147 -2.490 -1.085
H -0.950 -0.815 -2.843
H -1.822 -0.654 -1.329
H 0.374 1.044 -2.223
H -0.069 2.383 -0.327
H -1.344 1.251 0.129

Bond lengths, start to saddle to product (Å; atoms in order): O1-N2 1.44, 1.96, 3.34; O5-H12 0.97, 1.08, 1.98; O1-H12 1.88, 1.43, 0.96